Isomers by computed energy, eV (gas phase, electronic energies; best shapes found; machine-learned potential)

NC#C/C(O)=C/C=C/N < NC#CC(=O)/C=C\CN < N=C=C=C(O)/C=C\CN < NC#CC(=O)CC1CN1 < N=C=C1C(=O)C1CCN
0.00, 0.01 ± 0.03, 0.30 ± 0.03, 0.45 ± 0.03, 0.67 ± 0.03

N=CNC1ON=C(N)N1O < N=CN(O)C(N)(C=N)N=O < N/C(=N/O)N(O)C1N=CN1 < N[C@](N=O)(NO)[C@@H]1N=CN1 < N[C@@]1(N=O)[C@H]2N[C@H](N2)N1O
0.00, 1.17 ± 0.03, 1.24 ± 0.03, 1.78 ± 0.03, 1.95 ± 0.03

C=C1CCC2=CCC2=C1C < C=CC1=C=C(C)C(=C)CC1 < C=CC1=C2CC2=C(C)CC1 < C=CC1=CCC2(C)C(C)=C12
0.00, 1.13 ± 0.02, 1.44 ± 0.02, 1.78 ± 0.02

N=C1CC(Cc2ccco2)CN1 < N#CCC(CN)Cc1ccco1 < N#CCC(/C=C1/C=CCO1)CN
0.00, 0.18 ± 0.04, 0.90 ± 0.04

CC(=O)CC1CCCO1 < CC(=O)C/C=C/CCO < C/C(O)=C\C=C\CCO < C=C(O)C/C=C/CCO
0.00, 0.46 ± 0.02, 0.69 ± 0.02, 1.01 ± 0.02

C=C1C=CC=C1C < C=C=C1CC=C1C < C=C1[C@H]2C(C)=C[C@@H]12 < C=C1[C@@H]2C=C[C@]12C
0.00, 1.83 ± 0.01, 2.59 ± 0.01, 2.67 ± 0.01